SC1=CC1 with 8 partners: lowest computed barriers found (gas phase, electronic energies; reactants and products apart; closed-shell steps only; machine-learned potential)

- nitrone → CN1C[C@H]2C[C@@]2(S)O1 (barrier 25 ± 2 kJ/mol, reaction energy -219 ± 2 kJ/mol)
- trimethylamine → CNC.CSC1=CC1 (barrier 249 ± 2 kJ/mol, reaction energy -19 ± 2 kJ/mol)
- aniline → N=C1C=CC=CC1C1(S)CC1 (barrier 108 ± 3 kJ/mol, reaction energy -89 ± 3 kJ/mol)
- silane → [SiH3][C@H]1C[C@@H]1S (barrier 171 ± 2 kJ/mol, reaction energy -228 ± 1 kJ/mol)
- hydrazine → N[NH2+]C1(S)[CH-]C1 (barrier 120 ± 2 kJ/mol, reaction energy 76 ± 2 kJ/mol)
- 1-methoxybutadiene → CO[C@H]1C=CC[C@H]2C[C@]21S (barrier 71 ± 3 kJ/mol, reaction energy -278 ± 3 kJ/mol)
- formonitrile oxide → S[C@]12C=NO[C@H]1C2 (barrier 46 ± 2 kJ/mol, reaction energy -281 ± 2 kJ/mol)
- hydrogen bromide → SC1(Br)CC1 (barrier 58 ± 2 kJ/mol, reaction energy -170 ± 2 kJ/mol)